Computed reactions and their energies (gas phase, electronic energies; products apart; from a machine-learned potential, ±0.015 eV)

reaction, reaction energy (eV)
S=C1NC1Br>>N=C1SC1Br  -0.54
S=C1NC1Br>>N=CC(=S)Br  -0.87
S=C1NC1Br>>S=C=NCBr  -1.46
S=C1NC1Br>>Br.S=C1C=N1  +0.93
S=C1NC1Br>>SC1=NC1Br  +0.03
S=C1NC1Br>>S=C/N=C\Br  -0.78